Computed reactant, transition state and product (gas phase, no zero-point energy; from a machine-learned potential, ±0.7 kcal/mol)

CC1=CCC(Cl)N1CO → Cc1cccn1CO.Cl (loss of hydrogen chloride)

Reactant (Å):
C -1.60 1.39 -0.77
C -0.31 0.93 -0.18
C 0.83 1.61 -0.01
C 1.81 0.73 0.72
C 1.17 -0.64 0.57
Cl 1.92 -1.50 -0.93
N -0.21 -0.37 0.37
C -1.04 -1.44 -0.16
O -0.81 -2.64 0.53
H -2.40 1.33 -0.04
H -1.88 0.79 -1.63
H -1.50 2.42 -1.09
H 0.99 2.64 -0.28
H 1.85 0.99 1.78
H 2.83 0.74 0.32
H 1.36 -1.36 1.36
H -2.08 -1.17 -0.00
H -0.86 -1.57 -1.23
H -0.03 -3.04 0.14

Transition state (Å), 13.0 kcal/mol above it:
C -1.37 1.26 -1.21
C -0.33 0.95 -0.20
C 0.79 1.62 0.15
C 1.58 0.75 1.02
C 0.70 -0.34 1.32
Cl 2.05 -1.30 -1.24
N -0.34 -0.26 0.53
C -1.14 -1.46 0.15
O -0.36 -2.59 0.25
H -2.38 1.15 -0.80
H -1.28 0.61 -2.07
H -1.25 2.29 -1.55
H 1.12 2.56 -0.27
H 2.34 1.09 1.70
H 2.06 0.02 0.17
H 0.91 -1.24 1.87
H -1.99 -1.56 0.82
H -1.49 -1.27 -0.86
H 0.42 -2.46 -0.33

Product (Å), at -8.4 kcal/mol:
C -1.14 1.09 -1.39
C -0.24 0.85 -0.22
C 0.81 1.61 0.25
C 1.37 0.92 1.37
C 0.63 -0.22 1.55
Cl 2.27 -1.16 -1.53
N -0.35 -0.26 0.58
C -1.21 -1.39 0.36
O -0.52 -2.53 -0.07
H -2.19 1.15 -1.10
H -1.04 0.31 -2.15
H -0.86 2.04 -1.86
H 1.13 2.55 -0.17
H 2.19 1.24 1.97
H 2.05 -0.31 -0.58
H 0.73 -1.02 2.26
H -1.70 -1.67 1.30
H -1.98 -1.08 -0.35
H 0.09 -2.27 -0.77

Bond lengths, start to saddle to product (Å; atoms in order): C4–H15 1.09, 1.23, 2.40; C5–Cl6 1.88, 3.05, 3.61; Cl6–H15 2.73, 1.93, 1.29


CC(CO)C(=C=O)C(O)=S → CC(CO)C(=C=O)C(=O)S ([1,3] hydrogen shift)

Reactant (Å):
C -0.86 1.46 0.77
C 0.31 0.66 0.19
C 0.74 1.18 -1.16
O -0.33 0.93 -2.07
C 0.01 -0.82 0.15
C -0.67 -1.39 -0.85
O -1.25 -1.94 -1.68
C 0.36 -1.70 1.23
O -0.04 -2.97 1.01
S 1.14 -1.27 2.61
H -1.14 1.06 1.74
H -0.58 2.51 0.89
H -1.71 1.41 0.10
H 1.17 0.76 0.87
H 0.96 2.25 -1.10
H 1.65 0.66 -1.49
H -0.04 1.12 -2.96
H 0.24 -3.48 1.79

Transition state (Å), 29.0 kcal/mol above it:
C -0.87 1.43 0.76
C 0.29 0.63 0.18
C 0.74 1.18 -1.16
O -0.32 0.96 -2.08
C -0.04 -0.84 0.07
C -0.72 -1.38 -0.95
O -1.31 -1.91 -1.78
C 0.27 -1.79 1.10
O -0.04 -3.03 1.04
S 1.09 -1.48 2.57
H -1.17 1.02 1.72
H -0.58 2.47 0.91
H -1.73 1.40 0.09
H 1.14 0.69 0.86
H 0.96 2.24 -1.07
H 1.65 0.66 -1.49
H -0.02 1.15 -2.97
H 0.59 -2.98 2.24

Product (Å), at 1.3 kcal/mol:
C -0.87 1.37 0.79
C 0.27 0.56 0.17
C 0.76 1.18 -1.13
O -0.30 1.07 -2.07
C -0.10 -0.89 -0.03
C -0.78 -1.33 -1.09
O -1.38 -1.79 -1.96
C 0.15 -1.96 0.93
O -0.18 -3.12 0.79
S 1.02 -1.42 2.41
H -1.18 0.92 1.74
H -0.56 2.39 0.98
H -1.73 1.38 0.12
H 1.13 0.58 0.85
H 1.02 2.23 -0.96
H 1.65 0.65 -1.48
H 0.04 1.26 -2.95
H 0.99 -2.65 2.93

Changing bonds at start, saddle and product (Å; atoms numbered as listed): O9–H18 0.97, 1.35, 2.48; S10–H18 2.53, 1.62, 1.34


C#C/N=N/C(C)(F)C(C)C → C#CN/N=C(/C)F.C=CC (loss of propene)

Reactant (Å):
C -1.87 -4.10 0.43
C -1.51 -2.95 0.53
N -1.31 -1.62 0.69
N -0.14 -1.25 0.45
C 0.07 0.19 0.63
C 1.03 0.33 1.80
F -1.10 0.84 0.96
C 0.59 0.74 -0.70
C 0.92 2.23 -0.58
C -0.42 0.50 -1.81
H -2.14 -5.12 0.32
H 1.98 -0.16 1.57
H 1.20 1.38 2.01
H 0.59 -0.14 2.68
H 1.50 0.19 -0.92
H 0.04 2.80 -0.30
H 1.71 2.42 0.14
H 1.26 2.60 -1.55
H -0.61 -0.56 -1.97
H -1.37 0.99 -1.58
H -0.05 0.92 -2.75

Transition state (Å), 52.1 kcal/mol above it:
C -1.97 -3.56 -0.44
C -1.67 -2.47 -0.03
N -1.45 -1.19 0.37
N -0.28 -1.04 0.99
C 0.04 0.21 1.20
C 1.18 0.54 2.10
F -0.92 1.17 1.18
C 0.68 0.53 -0.90
C 0.99 2.00 -0.81
C -0.45 0.09 -1.62
H -2.23 -4.53 -0.77
H 1.97 -0.20 1.99
H 1.57 1.53 1.89
H 0.83 0.53 3.14
H 1.52 -0.15 -0.82
H 0.08 2.57 -0.63
H 1.72 2.23 -0.03
H 1.41 2.32 -1.76
H -0.34 -0.80 -2.23
H -1.22 -0.44 -0.72
H -1.08 0.87 -2.05

Product (Å), at 14.4 kcal/mol:
C -1.19 -3.47 -0.68
C -1.09 -2.48 0.01
N -1.05 -1.37 0.78
N 0.13 -1.19 1.48
C 0.36 -0.03 1.91
C 1.54 0.37 2.71
F -0.50 0.98 1.66
C 0.11 0.70 -1.63
C 0.53 2.12 -1.42
C -1.02 0.32 -2.23
H -1.27 -4.34 -1.27
H 2.17 -0.50 2.86
H 2.10 1.15 2.18
H 1.22 0.77 3.67
H 0.79 -0.07 -1.27
H -0.21 2.81 -1.83
H 0.64 2.34 -0.36
H 1.49 2.32 -1.89
H -1.26 -0.73 -2.35
H -1.41 -0.54 0.34
H -1.72 1.05 -2.61

Bond lengths, start to saddle to product (Å; atoms in order): C5–C8 1.53, 2.22, 3.62; C10–H20 1.09, 1.30, 2.73; N3–H20 3.45, 1.34, 1.01